Easiest reactions found, calculated (electronic energies, gas phase; reactants and products apart; ±0.6 kcal/mol)

Start: BOC(=O)OCNO
* O=C1O[BH2-][O+]1CNO, Ea = 10.1 kcal/mol, ΔE = 8.9 kcal/mol  (ring closure (ring of 4))
* BOC(=O)O.C=NO, Ea = 24.3 kcal/mol, ΔE = 6.8 kcal/mol
* BOC(=O)O.C=[NH+][O-], Ea = 29.2 kcal/mol, ΔE = 17.8 kcal/mol
* BOC(=O)OC=N.O, Ea = 64.9 kcal/mol, ΔE = -24.4 kcal/mol  (loss of water)
* BOC(=O)ONCO, Ea = 70.0 kcal/mol, ΔE = 3.6 kcal/mol

---

Start: C=C1C2C(=O)N12.O=C=C1CCN1
* C[C@]1(N2CCC2=C=O)[C@@H]2C(=O)N21, Ea = 38.5 kcal/mol, ΔE = -36.1 kcal/mol  (addition)